Easiest reactions found, calculated (gas phase, no zero-point energy; products apart; closed-shell steps only; machine-learned potential, ±0.5 kcal/mol)

C=NNCC#CC

| product | barrier (kcal/mol) | reaction energy (kcal/mol) |
|---|---|---|
| CC#CC/N=N/C | 64.9 | -1.2 |
| C=C=CC.C=[N+]=[N-] | 70.6 | 16.0 |